Easiest reactions found, calculated (gas phase, no zero-point energy; relative to the pair in contact; products in contact)

From C=Cc1ccccc1.[NH4+]

| product | barrier (kcal/mol) | reaction energy (kcal/mol) | kind |
|---|---|---|---|
| C[CH+]c1ccccc1.N | 19 ± 1 | 16 ± 1 | hydrogen transfer between molecules |
| C=CC1=CC=CC([NH3+])C1 | 35 ± 1 | 17 ± 1 | addition |
| C=C[C@@H]1C=CC=C[C@H]1[NH3+] | 46 ± 1 | 24 ± 1 | addition |

From C=CCF.[Cl-]

| product | barrier (kcal/mol) | reaction energy (kcal/mol) | kind |
|---|---|---|---|
| C=CCCl.[F-] | 33 ± 1 | 23 ± 1 | substitution at carbon |
| C=C=C.F.[Cl-] | 66 ± 1 | 5 ± 1 | loss of hydrogen fluoride |

From C=Cc1ccc(C(F)(F)F)cc1.CC#[O+]

| product | barrier (kcal/mol) | reaction energy (kcal/mol) | kind |
|---|---|---|---|
| C=CC1=C[C@@H]2C(C(F)(F)F)=C[C@H]1[O+]=C2C | 18 ± 1 | 12 ± 1 | [4+2] cycloaddition |
| C=C=O.C[CH+]c1ccc(C(F)(F)F)cc1 | 22 ± 1 | 12 ± 1 | hydrogen transfer between molecules |

From C=COC(F)(F)F.O=[N+]=O

| product | barrier (kcal/mol) | reaction energy (kcal/mol) | kind |
|---|---|---|---|
| FC(F)(F)OC1CO1.N#[O+] | 24 ± 2 | -34 ± 1 |  |
| C=C[O+]([O-])C(F)(F)F.N#[O+] | 56 ± 1 | 53 ± 1 | substitution at oxygen |

From C#CCC=C.C=C[O-]

| product | barrier (kcal/mol) | reaction energy (kcal/mol) | kind |
|---|---|---|---|
| C=CO.[CH-]=C=CC=C | 11 ± 1 | 8 ± 1 | hydrogen transfer between molecules |
| [CH-]=C(CC=C)OC=C | 22 ± 1 | 20 ± 1 | addition |
| C=CC/[C-]=C\OC=C | 24 ± 1 | 21 ± 1 | addition |
| C=C=C.C=CO.[C-]#C | 79 ± 1 | 38 ± 1 |  |

From C=C[SiH3].C[C+](C)C

| product | barrier (kcal/mol) | reaction energy (kcal/mol) | kind |
|---|---|---|---|
| CC(C)(C)[CH+]C[SiH3] | 3 ± 1 | -25 ± 1 |  |

From C=COC(F)(F)F.[O-]O

| product | barrier (kcal/mol) | reaction energy (kcal/mol) | kind |
|---|---|---|---|
| C=[C-]OC(F)(F)F.OO | 2 ± 1 | -2 ± 1 | hydrogen transfer between molecules |
| OO.[CH-]=COC(F)(F)F | 6 ± 1 | 3 ± 1 | hydrogen transfer between molecules |
| C=COO.[O-]C(F)(F)F | 23 ± 1 | -42 ± 1 | substitution at carbon |

From C=CCF.[Br-]

| product | barrier (kcal/mol) | reaction energy (kcal/mol) | kind |
|---|---|---|---|
| C=CCBr.[F-] | 35 ± 1 | 28 ± 1 | substitution at carbon |